Addition, calculated barrier and reaction energy (gas phase, no zero-point energy; relative to separate molecules; closed-shell steps only)

(barrier, reaction energy; kJ/mol)
C1[C@@H]2C[C@H]1PO2.C=C(O)CN=O>>C=C(O)C[NH+]([O-])P1OC2CC1C2  61 ± 4  -123 ± 4
N=Nc1nc(=N)o[nH]1.NC#CON>>N=C=C(ON)C1(N)N=C(N=N)NO1  67 ± 4  -120 ± 4
CN1C=CN1.S=NC[C-]1C2O[S+]12>>CN1C=CN1SNC[C-]1C2O[S+]12  85 ± 9  -154 ± 9
C=P.OB(O)C1=CCC1>>CPOB(O)C1=CCC1  127 ± 3  -146 ± 3
CC(=N)CN=O.Oc1ccoc1>>C/C(=C\N=O)NC1COC=C1O  151 ± 4  -46 ± 4
C1=C(Oc2ccccc2)CC1.S>>SC1CC=CC=C1OC1=CCC1  244 ± 4  53 ± 4